Calculated reaction energies (electronic energies, gas phase; reactants and products apart; closed-shell steps only; ±0.8 kcal/mol)

C=N[C@@H]1C[C@H](C)O[C@H](C)O1
1. C=CO[C@@H](C)C[C@H](O)N=C; ΔE 20 kcal/mol
2. C=CO[C@@H](C[C@H](C)O)N=C; ΔE 20 kcal/mol
3. C=N/C=C/[C@H](C)O[C@H](C)O; ΔE 16 kcal/mol
CP(C)C(C=O)/C=C/[N+](=O)[O-]
1. CP(C)[C@@H](C=O)[C@@H]1C=[N+]([O-])O1; ΔE 20 kcal/mol  (ring closure (ring of 4))
2. CP(C)C(C=O)/C=C/ON=O; ΔE 2 kcal/mol  ([1,2] shift of a group)
3. CP(C)C(C=O)C=C=[N+]([O-])O; ΔE 38 kcal/mol  ([1,3] hydrogen shift)
4. CP1(C)=C(/C=[N+](/[O-])O)C1C=O; ΔE 56 kcal/mol
F/C=C1/CN=C=NO1
1. N#CN1CC(=O)C1F; ΔE -73 kcal/mol  ([3,3] sigmatropic shift)
C[Si](C)(C)C(C=O)/C=C/C(F)(F)F
1. C[SiH](C)C.O=C=C/C=C/C(F)(F)F; ΔE 31 kcal/mol
2. C=[Si](C)C.O/C=C\C=C\C(F)(F)F; ΔE 60 kcal/mol
3. C#CC(F)(F)F.C[Si](C)(C)/C=C\O; ΔE 55 kcal/mol
4. C[Si](C)(C)/C(C=O)=C\CC(F)(F)F; ΔE -1 kcal/mol  ([1,3] hydrogen shift)
CN.COCOCOC(F)(F)F
1. CCN.OCOCOC(F)(F)F; ΔE -10 kcal/mol
CC1=NC1(O)S
1. CC(=N)C(=O)S; ΔE -36 kcal/mol
2. CC(=N)C(O)=S; ΔE -36 kcal/mol
3. C/C=N/C(O)=S; ΔE -32 kcal/mol
4. C/C=N/C(=O)S; ΔE -35 kcal/mol
5. CC1=NC1=O.S; ΔE 10 kcal/mol  (loss of hydrogen sulfide)
C[C@@H](N)[C@]1(C)CC[SiH2]1
1. C.CC1(C=N)CC[SiH2]1; ΔE 12 kcal/mol  (loss of methane)
NC1=N/C(=C2\CN2)C(Cl)C1=O
1. Cl.NC1=NC(C2=NC2)=CC1=O; ΔE 13 kcal/mol  (loss of hydrogen chloride)
2. NC1=N[C@@]2([C@@H]3CN32)[C@@H](Cl)C1=O; ΔE 6 kcal/mol